Calculated relative energies of isomers, kcal/mol (gas phase, no zero-point energy; best shapes found; ±0.5 kcal/mol)

isomer,energy
O=C=CC(Cl)CO,0.0
O[C@@]12C[C@]1(Cl)CO2,30.0
OCC1(Cl)C=C1O,35.7